Calculated reactions, lowest barriers found (electronic energies, gas phase; products apart; closed-shell steps only; ±3 kJ/mol)

# C/C=N/C1(C)SCONC1=O
1. C/C=N/C1(C)SCON=C1O; barrier 169 kJ/mol, ΔE 18 kJ/mol  ([1,3] hydrogen shift)
2. CC/N=C(/C)C(=O)NOC=S; barrier 179 kJ/mol, ΔE 27 kJ/mol
3. CC#N.CC1=C(O)NOCS1; barrier 226 kJ/mol, ΔE 73 kJ/mol
4. C/C=N/C(C)(SC=O)C(=N)O; barrier 226 kJ/mol, ΔE -142 kJ/mol
5. C=CNC1(C)SCONC1=O; barrier 285 kJ/mol, ΔE 25 kJ/mol  ([1,3] hydrogen shift)
6. C/C=N/C1(C)C(=O)N[S+]1[CH-]O; barrier 321 kJ/mol, ΔE 60 kJ/mol